Calculated start, saddle point and product (gas phase, no zero-point energy; ±3 kJ/mol)

C=C1N[C@@H](C)[C@@]1(Cl)OCC → CCOC1=C(CCl)NC1C ([1,3] shift of a group)

22
reactant, positions in Å
C -2.531 1.299 -1.124
C -1.853 0.547 -0.265
N -2.195 -0.519 0.591
C -0.865 -0.546 1.244
C -0.216 -1.908 1.231
C -0.407 0.501 0.173
Cl 0.129 2.057 0.945
O 0.452 0.121 -0.818
C 1.814 -0.117 -0.427
C 2.722 0.766 -1.249
H -2.014 2.065 -1.681
H -3.591 1.167 -1.274
H -3.029 -0.455 1.155
H -0.865 -0.107 2.242
H 0.780 -1.876 1.671
H -0.822 -2.601 1.814
H -0.150 -2.285 0.213
H 1.936 0.084 0.637
H 2.021 -1.172 -0.606
H 2.512 1.815 -1.045
H 3.764 0.561 -1.007
H 2.567 0.579 -2.309

22
transition state, 163 kJ/mol above the reactant
C -2.321 1.364 -0.914
C -1.835 0.149 -0.570
N -2.231 -0.789 0.450
C -0.778 -1.011 0.788
C -0.332 -2.455 0.743
C -0.470 -0.120 -0.386
Cl -0.969 2.361 1.235
O 0.577 0.345 -0.946
C 1.800 0.321 -0.140
C 2.809 1.174 -0.854
H -1.742 2.000 -1.565
H -3.288 1.708 -0.583
H -2.704 -0.303 1.207
H -0.508 -0.495 1.709
H 0.742 -2.539 0.910
H -0.844 -3.009 1.527
H -0.584 -2.906 -0.215
H 1.527 0.738 0.829
H 2.114 -0.718 -0.048
H 2.447 2.197 -0.925
H 3.739 1.173 -0.288
H 3.009 0.791 -1.853

22
product, 24 kJ/mol relative to the reactant
C -2.429 1.637 -0.605
C -1.614 0.603 0.042
N -2.095 -0.492 0.856
C -0.664 -0.968 0.949
C -0.461 -2.356 0.391
C -0.333 0.199 0.040
Cl -3.152 2.739 0.627
O 0.739 0.509 -0.713
C 1.981 0.390 -0.016
C 3.086 0.681 -0.999
H -1.827 2.250 -1.269
H -3.267 1.207 -1.143
H -2.453 -0.173 1.753
H -0.278 -0.876 1.966
H 0.602 -2.594 0.334
H -0.945 -3.098 1.022
H -0.887 -2.418 -0.609
H 1.992 1.095 0.818
H 2.074 -0.622 0.390
H 2.984 1.689 -1.394
H 4.055 0.595 -0.510
H 3.049 -0.022 -1.827

Bond lengths, start to saddle to product (Å; atoms in order): C6–Cl7 1.82, 3.00, 3.84; C1–Cl7 3.45, 2.73, 1.80